Computed reactions, easiest found (gas phase, no zero-point energy; products apart; closed-shell steps only)

CC1=CC(=O)C(=O)O1
* CC(=O)C=C=O.[C-]#[O+], activation energy 28.6 ± 0.3 kcal/mol   energy change 14.4 ± 0.3 kcal/mol
* CC(=O)/C=C1/OC1=O, activation energy 46.0 ± 0.3 kcal/mol   energy change 41.1 ± 0.3 kcal/mol
* CC1=C=C(O)C(=O)O1, activation energy 84.1 ± 0.3 kcal/mol   energy change 57.5 ± 0.3 kcal/mol
* C=C1C=C(O)C(=O)O1, activation energy 103.0 ± 0.3 kcal/mol   energy change 0.4 ± 0.3 kcal/mol


CC(C)SNC(Br)CF
* Br.CC(C)S/N=C/CF, activation energy 25.4 ± 0.7 kcal/mol   energy change 17.3 ± 0.6 kcal/mol
* C=CC.FCC(Br)[NH2+][S-], activation energy 51.4 ± 0.6 kcal/mol   energy change 42.5 ± 0.6 kcal/mol
* C=CC.FCC(Br)NS, activation energy 60.0 ± 0.7 kcal/mol   energy change 28.1 ± 0.6 kcal/mol
* CC(C)=S.NC(Br)CF, activation energy 65.6 ± 0.6 kcal/mol   energy change 8.5 ± 0.6 kcal/mol
* C=C(Br)NSC(C)C.F, activation energy 74.2 ± 0.6 kcal/mol   energy change 12.8 ± 0.6 kcal/mol
* C/C(Br)=N/SC(C)C.F, activation energy 79.0 ± 0.7 kcal/mol   energy change -0.6 ± 0.6 kcal/mol


C=NC1(O)C=C=COC1=N
* C#C/C=C(\O)N=C.N=C=O, activation energy 33.4 ± 0.7 kcal/mol   energy change -26.0 ± 0.7 kcal/mol
* C#N.N=c1occcc1O, activation energy 42.8 ± 0.7 kcal/mol   energy change -54.3 ± 0.7 kcal/mol
* C=N[C@]12O[C@H]1C=COC2=N, activation energy 80.7 ± 0.8 kcal/mol   energy change -29.3 ± 0.7 kcal/mol


CCC1(F)PO/C1=N\C
* CCC(F)(C#[N+]C)P[O-], activation energy 33.8 ± 0.6 kcal/mol   energy change 31.0 ± 0.6 kcal/mol
* CC[C@]1(F)P2O[C@]21NC, activation energy 76.8 ± 0.6 kcal/mol   energy change 24.3 ± 0.6 kcal/mol


COC1(O)CON=C1Br
* CO.O=C1CON=C1Br, activation energy 43.8 ± 0.6 kcal/mol   energy change 10.8 ± 0.6 kcal/mol
* C=O.OC1=C(Br)NOC1, activation energy 57.9 ± 0.6 kcal/mol   energy change 31.8 ± 0.6 kcal/mol
* COC(=O)CO/N=C/Br, activation energy 59.9 ± 0.7 kcal/mol   energy change -4.5 ± 0.6 kcal/mol
* COc1conc1Br.O, activation energy 64.1 ± 0.6 kcal/mol   energy change 1.3 ± 0.6 kcal/mol
* COC/C(O)=C(/Br)N=O, activation energy 78.9 ± 0.7 kcal/mol   energy change 24.2 ± 0.6 kcal/mol
* CO[C@]12CON[C@@]1(Br)O2, activation energy 79.6 ± 0.7 kcal/mol   energy change 26.9 ± 0.6 kcal/mol
* CO/N=C(/Br)C(=O)OC, activation energy 81.6 ± 0.6 kcal/mol   energy change -2.0 ± 0.6 kcal/mol


C=C(CC)CC(C)N
* C=C(C)CC.CC=N, activation energy 50.6 ± 0.6 kcal/mol   energy change 17.9 ± 0.6 kcal/mol
* C=CCC(=C)CC.N, activation energy 78.9 ± 0.6 kcal/mol   energy change 17.7 ± 0.6 kcal/mol
* C[C@H](N)C[C@@H]1C[C@H]1C, activation energy 82.5 ± 2.1 kcal/mol   energy change 6.6 ± 0.6 kcal/mol
* C.C=C(CC)CC=N, activation energy 87.9 ± 2.1 kcal/mol   energy change 16.4 ± 0.6 kcal/mol